Computed reactions and their energies (electronic energies, gas phase; products apart; closed-shell steps only; ±0.6 kcal/mol)

product, reaction energy (kcal/mol)

# COC1CCN/C1=C(\C)Br
C=O.CC(Br)C1=CCCN1	9  (loss of formaldehyde)
C=N/C(=C(\C)Br)C(C)OC	16

# CCCCC#N
C=C=N.C=CC	51  (loss of propene)
CCCC1C=N1	45
CC1CC[C]N1	38
CCCC=C=N	28
N=C1CCCC1	3
C#N.C=CCC	32  (loss of hydrogen cyanide)
CC1CCC1=N	22
CCC1CC1=N	39

# C=CCCCC(=O)OO
C=CC.C=CC(=O)OO	24  (loss of propene)
C=CCCCC1(O)OO1	16
C=C(O)OO.C=CC=C	49  (loss of butadiene)
OOC1CCC=CCO1	19
C=CCC/C=C(/O)OO	29  ([1,3] hydrogen shift)

# CC#CC(O)N=C=NN
CC#CC=O.N#CNN	4
C=C=C=CO.N=C=NN	26
C#CC.NN=C=NC=O	9

# C=C=C=COC(=O)Cl
C#CC(=C)OC(=O)Cl	-7  ([3,3] sigmatropic shift)
O=CC#CCC(=O)Cl	-14  ([1,5] shift of a group)
C=C1C=C1OC(=O)Cl	17

# CC(O)(CON)NCO
C=N.CC(=O)CON.O	25
C=O.CC(N)(O)CON	15  (loss of formaldehyde)
CC(=O)CON.NCO	10
C=NC(C)(O)CON.O	11  (loss of water)
C/C(CON)=N\CO.O	14  (loss of water)
CC(O)(C=O)NCO.N	-30  (loss of ammonia)